Calculated reactions, lowest barriers found (gas phase, electronic energies; products apart; machine-learned potential)

# CNSC(C)(N)C(=C=O)CS

| product | barrier (kcal/mol) | reaction energy (kcal/mol) | kind |
|---|---|---|---|
| CC(=N)C(=C=O)CS.CNS | 45.4 ± 0.9 | +16.2 ± 0.8 |  |
| CNS[C@@](C)(N)[C@@H](C#[O+])C[S-] | 47.6 ± 0.8 | +41.6 ± 2.2 | [1,3] hydrogen shift |
| CNS[C@@](C)(N)[C@@H]1CSC1=O | 47.9 ± 0.8 | -20.0 ± 0.8 |  |
| CNSC1(C)NC(O)=C1CS | 67.6 ± 0.8 | +11.9 ± 0.8 |  |


# O=C1CN(O)CCS1

| product | barrier (kcal/mol) | reaction energy (kcal/mol) | kind |
|---|---|---|---|
| O.O=C1C=NCCS1 | 54.6 ± 0.6 | -22.9 ± 0.6 | loss of water |
| O=C1CN(CCS)O1 | 57.7 ± 0.6 | +10.4 ± 0.6 |  |
| OC12CN(CCS1)O2 | 68.9 ± 0.6 | +22.5 ± 0.6 |  |
| O=C=CN(O)CCS | 69.5 ± 0.6 | +33.4 ± 0.6 |  |
| OC1=CN(O)CCS1 | 70.2 ± 0.6 | +16.3 ± 0.6 | [1,3] hydrogen shift |
| O=CCN(O)CC=S | 72.4 ± 0.6 | +28.6 ± 0.6 |  |
| O=C1SCCN1CO | 73.5 ± 0.7 | -48.1 ± 0.6 |  |
| O=C1CN(CO)CS1 | 80.7 ± 0.7 | -30.8 ± 0.6 |  |
| CC(=O)SCCN=O | 108.5 ± 0.6 | +13.6 ± 0.6 |  |
| CCSC(=O)CN=O | 109.1 ± 0.6 | +17.1 ± 0.6 |  |